Easiest reactions found, calculated (electronic energies, gas phase; reactants and products apart; closed-shell steps only; from a machine-learned potential)

product, barrier, reaction energy (kJ/mol)

ClC(Br)C1=CC=CCC1
Cl/C=C1/CCC=CC1Br	158 ± 9	-6 ± 3  ([1,3] shift of a group)
Cl/C=C1\C=CC(Br)CC1	169 ± 3	-23 ± 3  ([1,5] shift of a group)
Cl[C@@H](Br)[C@H]1C=CC=CC1	198 ± 3	+8 ± 3  ([1,5] hydrogen shift)
ClC(Br)C1=CCCC=C1	199 ± 3	+5 ± 3  ([1,5] hydrogen shift)
ClC1C=C/C(=C\Br)CC1	205 ± 3	-17 ± 3  ([1,5] shift of a group)
Cl[C@@H](Br)[C@@H]1C=C[C@H]2C[C@@H]12	286 ± 3	+54 ± 3
Cl/C(Br)=C1\C=CCCC1	294 ± 3	+1 ± 3  ([1,5] hydrogen shift)
Cl[C@@H](Br)[C@@H]1C=C[C@@H]2C[C@H]12	295 ± 3	+57 ± 3
Cl[C@@H](Br)C1=CC[C@@H]2C[C@H]12	332 ± 3	+53 ± 3
Cl[C@@H](Br)[C@]12CC=C[C@H]1C2	332 ± 3	+51 ± 3
BC[C@@](C)(OC#C)[C@@H](O)Cl
BCC(C)(C=O)OC#C.Cl	177 ± 3	+45 ± 3  (loss of hydrogen chloride)
BC[C@@]1(C)OC(=C)O[C@H]1Cl	211 ± 3	-148 ± 3
CC(=C=C=NOC=N)CS
C/C(CS)=C(\C#N)NC=O	67 ± 3	-360 ± 3  ([3,3] sigmatropic shift)
CC(=C=C1[N-]OC=[NH+]1)CS	96 ± 3	+25 ± 3  (ring closure (ring of 5))
CP(C)CC=N.NC(=S)C1=CC1
CP(C)C[C@@H]1N[C@H]2CC2=C(N)S1	33 ± 4	-106 ± 4  ([4+2] cycloaddition)
CP(CC=N)CC1C/C1=C(\N)S	195 ± 4	-87 ± 4  (addition)
C/C(F)=C(\C)C#CBr
C=C(F)C(C)=C=CBr	303 ± 2	-19 ± 2  ([1,5] hydrogen shift)
C=C=C(C)C#CBr.F	319 ± 2	+119 ± 2  (loss of hydrogen fluoride)
CCB/C(C)=N\C
CC[BH2-]CC#[N+]C	174 ± 2	+105 ± 2
C=C(BCC)NC	249 ± 2	-15 ± 2  ([1,3] hydrogen shift)
C/C=N/CBCC	284 ± 2	-15 ± 2
C=C/C=C\C=C/C(C)C
CC(C)C1C=CC=CC1	153 ± 2	-66 ± 2  (ring closure (ring of 6))
C=C[C@@]1(SN)N[C@@H]1Cl
C=C/C(=[NH+]\[CH-]Cl)SN	169 ± 9	+64 ± 2  (ring opening)
NSC1=CCNC1Cl	195 ± 9	-116 ± 2  ([1,3] shift of a group)
C=CC1(SN)C=N1.Cl	215 ± 2	+100 ± 2  (loss of hydrogen chloride)
C/C=C(/SN)C(=N)Cl	227 ± 2	-89 ± 2
C=CC1=NC1Cl.NS	255 ± 2	+108 ± 2
C/C=C(\N=C\Cl)SN	267 ± 2	-65 ± 2